Lowest calculated barriers found (gas phase, no zero-point energy; reactants and products apart; closed-shell steps only; from a machine-learned potential)

# Cc1ccc(/C=C/P)cc1
* Cc1ccc(CC=P)cc1, Ea = 58.0 ± 0.7 kcal/mol, reaction energy 2.1 ± 0.7 kcal/mol

# CS(=O)(=O)/C=C/P
* CS(=O)(=O)C1CP1, Ea = 49.7 ± 2.1 kcal/mol, reaction energy -7.0 ± 0.5 kcal/mol
* C#CP.CS(=O)O, Ea = 60.4 ± 0.6 kcal/mol, reaction energy 37.3 ± 0.5 kcal/mol
* CS(=O)(O)=CC=P, Ea = 61.1 ± 0.5 kcal/mol, reaction energy 34.7 ± 0.5 kcal/mol
* C=S(=O)(O)/C=C/P, Ea = 62.4 ± 0.5 kcal/mol, reaction energy 46.5 ± 0.5 kcal/mol
* CS(=O)(O)=C=CP, Ea = 64.8 ± 0.5 kcal/mol, reaction energy 54.5 ± 0.5 kcal/mol
* CS(=O)(=O)CC=P, Ea = 68.7 ± 0.5 kcal/mol, reaction energy -1.6 ± 0.5 kcal/mol

# C=CSB(CC)/C(C)=C\C
* C=C1B(CC)S[C@H](C)[C@H]1C, Ea = 45.1 ± 0.7 kcal/mol, reaction energy -23.8 ± 0.7 kcal/mol
* CCB1S[C@H]2C[C@@H](C)[C@@]12C, Ea = 74.7 ± 0.7 kcal/mol, reaction energy -1.1 ± 0.7 kcal/mol
* C=CSB(CC)C/C=C/C, Ea = 79.0 ± 0.8 kcal/mol, reaction energy 2.4 ± 0.7 kcal/mol
* C/C=C1/CCCSB1CC, Ea = 91.3 ± 0.7 kcal/mol, reaction energy -19.7 ± 0.7 kcal/mol

# C=CN/N=C/O.C=CSCCN
* C=CNN(C=O)C(C)SCCN, Ea = 25.6 ± 0.9 kcal/mol, reaction energy -29.6 ± 0.8 kcal/mol
* CC(C/C=N\N=C\O)SCCN, Ea = 31.5 ± 0.9 kcal/mol, reaction energy -34.1 ± 0.8 kcal/mol

# C=C(C)C(O)SCC
* CC(C)=CO.CC=S, Ea = 41.1 ± 0.6 kcal/mol, reaction energy 20.1 ± 0.6 kcal/mol
* C=C(C)C=O.CCS, Ea = 47.3 ± 0.6 kcal/mol, reaction energy 10.9 ± 0.6 kcal/mol
* CCSC1OC1(C)C, Ea = 66.9 ± 0.6 kcal/mol, reaction energy 7.8 ± 0.6 kcal/mol
* C=C(C)C=S.CCO, Ea = 76.5 ± 0.6 kcal/mol, reaction energy 19.6 ± 0.6 kcal/mol

# CCC(CO)C(=C=S)CF
* CCC1COC(S)=C1CF, Ea = 28.9 ± 0.7 kcal/mol, reaction energy -14.1 ± 0.7 kcal/mol
* OCC1CCC(S)=C1CF, Ea = 56.5 ± 0.7 kcal/mol, reaction energy -19.9 ± 0.7 kcal/mol
* CC[C@H]1COC(=S)[C@H]1CF, Ea = 56.6 ± 0.7 kcal/mol, reaction energy -26.8 ± 0.7 kcal/mol
* C=C(CC)C(=C=S)CF.O, Ea = 72.8 ± 0.7 kcal/mol, reaction energy 6.9 ± 0.7 kcal/mol
* CC/C=C\O.FCC=C=S, Ea = 79.3 ± 0.8 kcal/mol, reaction energy 22.0 ± 0.7 kcal/mol